Calculated reactions (gas phase, no zero-point energy; relative to separate molecules)

**C=C=CC1CO1.CS**
1. C=C=CC(CO)SC; barrier 41.6 ± 2.1 kcal/mol
2. CS/C(C)=C/C1CO1; barrier 47.4 ± 0.6 kcal/mol  (addition)

**NC(=C=O)C(S)(CF)N=O**
1. NC1=C([O-])[N+](=O)C1(S)CF; barrier 10.9 ± 0.7 kcal/mol  (ring closure (ring of 4))
2. NC(=C=O)C([S-])(CF)[NH+]=O; barrier 23.6 ± 0.7 kcal/mol  ([1,3] hydrogen shift)
3. NC(=C=O)C1(CF)SN1O; barrier 40.4 ± 2.2 kcal/mol
4. N=C=C=O.O/N=C(\S)CF; barrier 48.0 ± 0.7 kcal/mol